Easiest calculated reactions found for COC(=O)CCN, by partner (gas phase, electronic energies; reactants and products apart; closed-shell steps only; machine-learned potential, ±3 kJ/mol)

| partner | products | barrier (kJ/mol) | reaction energy (kJ/mol) |
|---|---|---|---|
| N,N-dimethylvinylamine | CO/C(=C/CN)OC(C)N(C)C | 156 | 50 |
| hydroxylamine | CO.NCCC(=O)ON | 172 | 10 |
| ethanol | CCOC(=O)CCN.CO | 191 | 1 |
| isoprene | C=C(C)C(C)O/C(=C\CN)OC | 203 | 64 |
| phosphine | COC(O)(P)CCN | 236 | 40 |
| trimethylphosphine | C.COC(=O)CCNP(C)C | 361 | -29 |